Calculated reaction energies (gas phase, electronic energies; products apart; ±0.6 kcal/mol)

reaction, reaction energy (kcal/mol)
CNC1C=C(C)C1=O>>CN/C=C/C(C)=C=O  -2.3
CNC1C=C(C)C1=O>>CN/C=C\C(C)=C=O  -1.2
CNC1C=C(C)C1=O>>C=C(C)C(=O)/C=N/C  -7.8
CNC1C=C(C)C1=O>>C=N.CC1C=CC1=O  20.7
CNC1C=C(C)C1=O>>C=C1[C@@H]2[C@@H](NC)[C@]12O  45.3